Calculated reactions (gas phase, no zero-point energy; closed-shell steps only)

CCCC(C)(C)N(C)[SiH3]

| product | barrier (kJ/mol) |
|---|---|
| CCC=C(C)C.CN[SiH3] | 316 ± 3 |
| C=NC(C)(C)CCC.[SiH4] | 367 ± 3 |
| C=C.CN([SiH3])C(C)(C)C | 394 ± 9 |

C=NC(=C)C#CC(=O)F

| product | barrier (kJ/mol) |
|---|---|
| C#N.C=C=C=CC(=O)F | 187 ± 3 |
| C=NC1=C=C=C(F)OC1 | 275 ± 3 |
| C=C1C2=C=C(F)OCN12 | 309 ± 3 |

C[C@@](O)(CO)[C@H](N)S

| product | barrier (kJ/mol) |
|---|---|
| C[C@@](O)(CO)[C@H]([NH3+])[S-] | 136 ± 2 |
| CC(O)(C=N)CO.S | 208 ± 2 |
| CC(=O)CO.NCS | 387 ± 2 |
| CC(=O)C(N)S.CO | 397 ± 2 |

CSCC1=CCC1SC

| product | barrier (kJ/mol) |
|---|---|
| C=C/C(=C/SC)CSC | 128 ± 3 |
| C=C1CCC1SC.C=S | 185 ± 3 |
| C=S.CSCC1=CCC1 | 190 ± 3 |